Calculated relative energies of isomers, kJ/mol (gas phase, no zero-point energy; best shapes found)

| isomer | energy |
|---|---|
| N[C@H]1C=CC[C@]1(O)N=O | 0 |
| C=CC/C(N)=C(/[O-])[NH+]=O | 43 ± 9 |
| C=CCC(N)C(=O)N=O | 68 ± 9 |
| N[C@H]1C[C@@H]2COC1=NO2 | 219 ± 9 |

| isomer | energy |
|---|---|
| OC/N=C1/CCCS1 | 0 |
| C=CC/C(S)=N/CO | 90 ± 2 |
| C=C/C=C(\S)NCO | 100 ± 2 |

| isomer | energy |
|---|---|
| C=C1COCC(SC)C1=O | 0 |
| CC#CC(COC=O)SC | 58 ± 3 |
| C=C=C1OCOCC1SC | 135 ± 3 |

| isomer | energy |
|---|---|
| CC(=O)C([SiH2]F)C(=O)F | 0 |
| C=C(F)C(O)([SiH3])C(=O)F | 304 ± 3 |
| C[C@]1(F)O[C@]1([SiH3])C(=O)F | 306 ± 3 |
| CC1(F)O/C1=C(\F)O[SiH3] | 370 ± 3 |